[1,3] shift of a group, calculated barrier and reaction energy (electronic energies, gas phase; closed-shell steps only; from a machine-learned potential)

barrier, reaction energy in kcal/mol
N=C=C1OCS1 | N=C1COC1=S | 38.4 ± 2.0 | -30.3 ± 0.4
CC(=O)C(=S)CBr | C=C(SBr)C(C)=O | 45.3 ± 2.2 | 0.8 ± 0.5
C=C1CCCC1(C)SC | CSCC1=C(C)CCC1 | 48.5 ± 0.7 | -1.1 ± 0.6
CC(C)=C1OCNC1F | CC(C)(F)C1=CNCO1 | 50.4 ± 0.6 | 3.4 ± 0.6
C=CC1(O)C=C1Br | C=CC1=C(Br)C1O | 54.5 ± 0.5 | -3.8 ± 0.5
C#C[C@@](O)(C(C)=O)[C@H](C)O | CC(=O)C=C=C(O)C(C)O | 60.7 ± 0.5 | -4.2 ± 0.4
C#C[C@@]1(CC)O[C@@H]1O | CCC1=C=COC1O | 61.7 ± 0.4 | 17.6 ± 0.3
O=C(F)/C(Cl)=C\S | O=C=C(Cl)C(F)S | 66.5 ± 0.5 | 27.6 ± 0.5
C=NC[C@@H]1C=CC[C@H]1C | C=NC/C=C\[C@@H]1C[C@H]1C | 82.2 ± 2.1 | 24.4 ± 0.6